Calculated reactions (gas phase, electronic energies; reactants and products apart; ±0.04 eV)

reactant: CP(O)[C:1](C)=[O:2].C[C@H]([C@@H]1CN1)[OH:3]
product: C[C@H]([C@@H]1CN1)[O:3][C@@:1](C)(P(C)O)[OH:2]
bonds: broken O3-H4; formed C1-O3, O2-H4
barrier: 1.49 eV
reaction energy: -0.25 eV

reactant: C[C:1](=O)[P:2](C)O.C[C@H]([C@@H]1CN1)[OH:3]
product: C[C@H]([C@@H]1CN1)[O:3][C:1](C)=O.C[PH:2]O
bonds: broken C1-P2, O3-H4; formed C1-O3, P2-H4
barrier: 2.55 eV
reaction energy: -0.19 eV

reactant: CP(O)[C:2](=O)[CH3:1].C[C@H]([C@@H]1CN1)[OH:3]
product: C[C@H]([C@@H]1CN1)[O:3][C:2](=O)P(C)O.[CH4:1]
bonds: broken C1-C2, O3-H4; formed C1-H4, C2-O3
barrier: 3.09 eV
reaction energy: -0.41 eV